Isomers, calculated energies in kcal/mol (electronic energies, gas phase; best shapes found)

| isomer | energy |
|---|---|
| CC1(C)CC=C(N)C1=N | 0 |
| CC1(C)CCC(=N)C1=N | 4 ± 1 |
| C[C@@]12CC[C@@](N)(C1)C2=N | 22 ± 1 |
| CC(C)/C=C\C(N)=C=N | 41 ± 1 |
| C=CC(=[NH2+])C([NH-])=C(C)C | 58 ± 2 |